Computed reactions and their energies (gas phase, no zero-point energy; products apart; closed-shell steps only; from a machine-learned potential)

product, reaction energy (eV)

# C=NC=C=C(S)CS
C=N/C=C/C1(S)CS1	-0.63 ± 0.02
C=[NH+]C=C=C([S-])CS	+0.95 ± 0.02
SCC#C/C=N\CS	+0.04 ± 0.02
C=N/C=C/C(=S)CS	-0.86 ± 0.02
C=NCC#CS.C=S	+1.44 ± 0.02
C=NCC1=C(CS)S1	+0.62 ± 0.03
C=NC#CC(=C)S.S	+0.98 ± 0.02
C=NCC1=C(S)CS1	-0.60 ± 0.02

* * *

# COCC(C)P(C)SC
C=O.CSP(C)C(C)C	+0.37 ± 0.03
CCC(CO)P(C)SC	-0.39 ± 0.03

* * *

# C/C(=C/C(=S)N=O)CC=O
CC(/C=C(\S)N=O)=C\C=O	-0.06 ± 0.09
C[C@@]12C=C(N=O)S[C@@H](C1)O2	+0.18 ± 0.09
C=C1C=C(N=O)SC(O)C1	-0.52 ± 0.09
CC1=CC(S)(N=O)OC=C1	-0.26 ± 0.09
CC1C=C(N=O)SC(=O)C1	-1.05 ± 0.09